Loss of methanethiol: 6 computed examples (gas phase, no zero-point energy; products apart; closed-shell steps only; machine-learned potential, ±0.6 kcal/mol)

(barrier, reaction energy; kcal/mol)
CSC(O)C(=O)CCF | CS.O=CC(=O)CCF | 55.3 | 21.4
CSC(O)C(=O)CS(C)(=O)=O | CS.CS(=O)(=O)CC(=O)C=O | 54.9 | 21.0
CSCCCC(C)S | C=CCC(C)S.CS | 76.5 | 22.6
CSC(C)(C)C(N)O | C=C(C)C(N)O.CS | 69.7 | 25.1
NC1(CS)CN1 | CS.NC1=NC1 | 95.3 | 25.6
CSC(O)C(=O)CC1CC1 | CS.O=CC(=O)CC1CC1 | 53.8 | 21.7